Calculated relative energies of isomers, kcal/mol (gas phase, electronic energies; best shapes found)

isomer,energy
CC1SCCP1C,0.0
C=CP(C)C(C)S,20.9 ± 0.5
C=CP(C)CCS,21.9 ± 0.5
C=PCCSCC,28.4 ± 0.5

isomer,energy
NCC1=NCCO1,0.0
N/C=C1/NCCO1,15.1 ± 0.5
NC=C=NCCO,34.6 ± 0.5

isomer,energy
CN1C=NCC1OCO,0.0
C=NC/C(=N/C)OCO,13.2 ± 0.6
C/N=C/N=C\COCO,21.9 ± 0.6
CN1[C]NCC1OCO,21.9 ± 0.6

isomer,energy
CC/C(=N/CO)C(C)(C)CO,0.0
C=C(N(C)CO)C(C)(C)CO,6.5 ± 0.8
CN1COC1(C)C(C)(C)CO,7.3 ± 0.8

isomer,energy
CP[C@@]1(C)[C@H](C)CC=NN1C,0.0
CP[C@@]12C[C@@H](C[C@H]1C)NN2C,2.2 ± 0.8
CNNC1CC(C)=C(PC)C1,7.5 ± 0.8

isomer,energy
CC1=CN(C=S)CC1C,0.0
C[C@H]1C=NC[C@@H]1CC=S,14.2 ± 0.6
C[C@H]1C=NC[C@@H]1/C=C/S,15.3 ± 0.6
CC1=CNCC1CC=S,18.3 ± 0.6
CC1=CN2C[C@@H]1C[C@H]2S,20.7 ± 0.6
C[C@@]12CN3C[C@@H]1C[C@H]3S2,25.2 ± 0.7

isomer,energy
C=CC(=S)C#COC,0.0
C=C1C=C=C(OC)S1,6.1 ± 0.6
COC1=C=CC(=S)C1,8.3 ± 2.1
C=C1SC1C#COC,14.7 ± 0.6
C=C=C(S)C#COC,21.5 ± 0.6
COC#CC1CC1=S,23.9 ± 0.6
C=[C-]/[S+]=C\C#COC,53.6 ± 0.6

isomer,energy
C=C1NC(=O)C1=C,0.0
C=C=C(C)N=C=O,3.3 ± 0.5
C=C1C(=O)N=C1C,4.0 ± 0.5

isomer,energy
O=C1C(CO)=CCN1S,0.0
OCC1=CC[N+]([S-])=C1O,5.9 ± 0.6
OCc1ccn(S)c1O,8.1 ± 0.6
[O-]C1=C(CO)CC=[N+]1S,27.2 ± 0.6
[O-]C1=C(CO)C=C[NH+]1S,37.6 ± 0.6
OC12OCC1=CCN2S,47.9 ± 0.6

isomer,energy
O=CCC(=O)CCl,0.0
C=C(CCl)OC=O,2.8 ± 0.5
OC1C/C(=C/Cl)O1,21.4 ± 0.5